Calculated reaction energies (gas phase, no zero-point energy; reactants and products apart; closed-shell steps only; ±0.6 kcal/mol)

From C=C(Cl)OC/C=C/O

| product | reaction energy (kcal/mol) | kind |
|---|---|---|
| C=CC(O)CC(=O)Cl | -26 | [3,3] sigmatropic shift |
| C=CC(O)OC(=C)Cl | -3 | [1,3] shift of a group |
| C=C(Cl)OCCC=O | -6 | [1,3] hydrogen shift |

From C=C=C(/C=C\C)CBr

| product | reaction energy (kcal/mol) | kind |
|---|---|---|
| C=C/C=C(\C=C)CBr | -15 | [1,5] hydrogen shift |

From COC(CNSC)OC

| product | reaction energy (kcal/mol) | kind |
|---|---|---|
| COC.CSNCC=O | +14 |  |
| C.COC(=O)CNSC | -19 | loss of methane |

From O=[N+]([O-])NC/C=C\CC(F)(F)F

| product | reaction energy (kcal/mol) | kind |
|---|---|---|
| [O-]/[N+](O)=N\C/C=C\CC(F)(F)F | +8 | [1,3] hydrogen shift |
| C=CC(CC(F)(F)F)O[N+](=N)[O-] | +15 | [3,3] sigmatropic shift |
| N=C/C=C\CC(F)(F)F.O=NO | 0 |  |
| N=[N+]([O-])OC/C=C\CC(F)(F)F | +15 | [1,3] shift of a group |
| C=N.O=NO/C=C\CC(F)(F)F | +12 |  |

From C[C@@H](O)[C@H](N)O[C@H](C)S

| product | reaction energy (kcal/mol) | kind |
|---|---|---|
| CC=S.C[C@@H](O)[C@H](N)O | +15 |  |
| CC(O)C=N.CC(O)S | +15 |  |
| C=CS.C[C@@H](O)[C@H](N)O | +18 |  |
| C=C[C@H](N)O[C@H](C)S.O | +17 | loss of water |
| C.C[C@@H](O)[C@H](N)OC=S | +6 | loss of methane |
| CC(S)OCN.CC=O | +19 | loss of acetaldehyde |

From N=NC1=CC1.[BH2-]1C=CC=[O+]1

| product | reaction energy (kcal/mol) | kind |
|---|---|---|
| [BH2-]1[O+]=C[C@H]2NN=C3C[C@@H]3[C@@H]12 | -36 | [4+2] cycloaddition |
| N=NC1=CC1[O+]1[BH2-]C=CC1 | +4 | addition |

From O=CC/C=C/CC(=O)OO

| product | reaction energy (kcal/mol) | kind |
|---|---|---|
| O=C(CC1C=CCO1)OO | 0 |  |

From NCSN/C=C/CCl

| product | reaction energy (kcal/mol) | kind |
|---|---|---|
| N=CCCCl.NC=S | -6 |  |
| C=N.SN/C=C/CCl | +25 |  |
| NCS/N=C/CCCl | -5 | [1,3] hydrogen shift |